Computed reactions and barriers (electronic energies, gas phase; reactants and products apart)

C=C[C:3](OC)=[CH2:2].SC[OH:1] → C=C[C:3](OC)([O:1]CS)[CH3:2] (addition): broken O1–H4; formed O1–C3, H4–C2; ΔE = -15.4 ± 0.6 kcal/mol, barrier 41.8 ± 0.6 kcal/mol

COC(C=[CH2:3])=[CH2:2].O[CH2:1]S → CO/C(=C/[CH2:3][CH:1](O)S)[CH3:2] (addition): broken C1–H4; formed C1–C3, H4–C2; ΔE = -25.1 ± 0.6 kcal/mol, barrier 51.6 ± 2.1 kcal/mol

C=C[C:3](OC)=[CH2:2].SC[OH:1] → C=C[CH:3](OC)[CH2:2][O:1]CS (addition): broken O1–H4; formed O1–C2, H4–C3; ΔE = -5.2 ± 0.6 kcal/mol, barrier 70.2 ± 0.6 kcal/mol

COC(C=[CH2:3])=[CH2:2].SC[OH:1] → CO/C(=C\[CH3:3])[CH2:2][O:1]CS (addition): broken O1–H4; formed O1–C2, H4–C3; ΔE = -11.3 ± 0.7 kcal/mol, barrier 73.2 ± 0.7 kcal/mol

---

FC(F)C[OH:1].[CH2:2]=[PH:3] → FC(F)C[O:1][PH:3][CH3:2] (addition): broken O1–H4; formed O1–P3, H4–C2; ΔE = -33.7 ± 0.5 kcal/mol, barrier 29.5 ± 0.5 kcal/mol

FC(F)C[OH:1].[CH2:2]=[PH:3] → FC(F)C[O:1][CH2:2][PH2:3] (addition): broken O1–H4; formed O1–C2, H4–P3; ΔE = -10.9 ± 0.5 kcal/mol, barrier 44.2 ± 0.5 kcal/mol

C=[PH:2].FC(F)C[OH:1] → C=[P:2][O:1]CC(F)F.[H:3][H:4] (exchange): broken O1–H3, P2–H4; formed O1–P2, H3–H4; ΔE = -0.8 ± 0.5 kcal/mol, barrier 55.4 ± 0.5 kcal/mol